Computed reactions, easiest found (gas phase, electronic energies; reactants and products apart; closed-shell steps only; from a machine-learned potential)

Reactions of NC1=CCSC1(N)CO
* N=C(CO)/C(N)=C\CS, ΔE = 20 ± 1 kcal/mol, barrier 54 ± 1 kcal/mol
* N=C(CO)C1(N)CCS1, ΔE = 15 ± 1 kcal/mol, barrier 61 ± 1 kcal/mol
* N.Nc1ccsc1CO, ΔE = 3 ± 1 kcal/mol, barrier 66 ± 1 kcal/mol  (loss of ammonia)
* N=C1CCSC1(N)CO, ΔE = 1 ± 1 kcal/mol, barrier 71 ± 1 kcal/mol  ([1,3] hydrogen shift)
* NC1=CCSC1([NH3+])[CH-]O, ΔE = 69 ± 1 kcal/mol, barrier 74 ± 1 kcal/mol  ([1,3] hydrogen shift)
* NC1=C(CO)SCC1N, ΔE = 6 ± 1 kcal/mol, barrier 79 ± 2 kcal/mol  ([1,3] shift of a group)
* N=C=CCSC(N)CO, ΔE = 31 ± 1 kcal/mol, barrier 114 ± 1 kcal/mol

* * *

Reactions of N#CC(O)CCO
* N=C1OCCC1O, ΔE = -6 ± 1 kcal/mol, barrier 65 ± 1 kcal/mol
* O=CCCO.[C-]#[NH+], ΔE = 33 ± 1 kcal/mol, barrier 66 ± 1 kcal/mol
* C=CC(O)C#N.O, ΔE = 16 ± 1 kcal/mol, barrier 73 ± 1 kcal/mol  (loss of water)
* N#C/C=C/CO.O, ΔE = 12 ± 1 kcal/mol, barrier 77 ± 1 kcal/mol  (loss of water)
* C=CO.N=C=CO, ΔE = 55 ± 1 kcal/mol, barrier 77 ± 1 kcal/mol
* N#CC(O)CC=O.[H][H], ΔE = 27 ± 1 kcal/mol, barrier 95 ± 1 kcal/mol  (loss of hydrogen)
* C=O.CC(O)C#N, ΔE = 21 ± 1 kcal/mol, barrier 98 ± 1 kcal/mol  (loss of formaldehyde)
* CCO.N#CC=O, ΔE = 24 ± 1 kcal/mol, barrier 100 ± 1 kcal/mol  (loss of ethanol)

* * *

Reactions of C=CC(=O)CC#CC.Oc1ccccc1
* CC#CCC(=O)C(C)Oc1ccccc1, ΔE = -16 ± 1 kcal/mol, barrier 53 ± 1 kcal/mol  (addition)

* * *

Reactions of C=CC(=O)CB(O)O.N
* C=CC(N)(O)CB(O)O, ΔE = -6 ± 1 kcal/mol, barrier 40 ± 1 kcal/mol  (addition)
* NCCC(=O)CB(O)O, ΔE = -17 ± 1 kcal/mol, barrier 49 ± 1 kcal/mol  (addition)
* CC(N)C(=O)CB(O)O, ΔE = -21 ± 1 kcal/mol, barrier 50 ± 1 kcal/mol  (addition)

* * *

Reactions of C=CC(=O)Cc1ccc(C#N)cc1
* C=C1C(=O)CC2=CCC(C#N)=CC12, ΔE = 16 ± 1 kcal/mol, barrier 88 ± 1 kcal/mol

* * *

Reactions of C=CC(=C)OC.C=CC(=O)CS
* C=C(OC)C1CCC=C(CS)O1, ΔE = -26 ± 1 kcal/mol, barrier 20 ± 1 kcal/mol  ([4+2] cycloaddition)
* C=CC(=O)CSC/C(=C/C)OC, ΔE = -19 ± 1 kcal/mol, barrier 46 ± 2 kcal/mol  (addition)
* C=CC(=O)CSCCC(=C)OC, ΔE = -20 ± 1 kcal/mol, barrier 51 ± 1 kcal/mol  (addition)

* * *

Reactions of C=CC(=O)CCC.FB(F)F
* CCCC1C/C1=[O+]/[B-](F)(F)F, ΔE = 13 ± 1 kcal/mol, barrier 93 ± 1 kcal/mol

* * *

Reactions of C=CO.CC(=O)/C=C/CO
* CC(O)(/C=C/CO)CC=O, ΔE = -17 ± 1 kcal/mol, barrier 19 ± 1 kcal/mol  (addition)
* CC(=O)C(CC=O)CCO, ΔE = -29 ± 1 kcal/mol, barrier 28 ± 1 kcal/mol  (addition)
* C=C(/C=C/CO)OC(C)O, ΔE = -12 ± 1 kcal/mol, barrier 38 ± 1 kcal/mol  (addition)
* CC(=O)C(/C=C\O)CCO, ΔE = -26 ± 1 kcal/mol, barrier 38 ± 1 kcal/mol  (addition)